Calculated reaction energies (gas phase, no zero-point energy; products apart; closed-shell steps only; machine-learned potential)

Reactions of C[C@H]1O[C@H]2CSC(N)=C1O2

| product | reaction energy (kcal/mol) | kind |
|---|---|---|
| C=COC(C)C(=O)C(N)=S | -19.7 ± 0.7 |  |
| C[C@H]1O[C@@H](CS)OC1=C=N | 8.7 ± 0.7 |  |

---

Reactions of CC(C)=NCCON

| product | reaction energy (kcal/mol) | kind |
|---|---|---|
| CC1(C)NCCON1 | -12.1 ± 0.6 |  |
| CC(C)=NCC=O.N | -32.0 ± 0.6 | loss of ammonia |
| C=CN=C(C)C.NO | 13.1 ± 0.6 |  |
| C=NC(=C)C.CON | 28.1 ± 0.6 |  |

---

Reactions of CCC/C(=C\N)C(C)F

| product | reaction energy (kcal/mol) | kind |
|---|---|---|
| C=C/C(=C/N)CCC.F | 11.4 ± 0.6 | loss of hydrogen fluoride |
| CCC[C@H](C=N)[C@H](C)F | 0.1 ± 0.6 | [1,3] hydrogen shift |
| CCC[C@H](C=N)[C@@H](C)F | 0.5 ± 0.6 | [1,3] hydrogen shift |
| C=C(C=N)C(C)F.CC | 18.5 ± 0.6 | loss of ethane |

---

Reactions of N=C1C=NC(C[SiH3])=CC1

| product | reaction energy (kcal/mol) | kind |
|---|---|---|
| N=C1C=CC(C[SiH3])=NC1 | -3.7 ± 0.6 | [1,5] hydrogen shift |
| N=C1C=NC2(CC1)C[SiH2]2 | 10.8 ± 0.6 |  |
| [NH-]C1=CCC(C[SiH3])=[N+]=C1 | 42.4 ± 2.1 | [1,2] hydrogen shift |
| [SiH3]CC1=NC2N=C2CC1 | 32.0 ± 0.6 |  |
| C/C=C(C[SiH3])\N=C/C#N | 8.4 ± 0.7 |  |

---

Reactions of C=C/C(C)=C(/ON)C1CN1

| product | reaction energy (kcal/mol) | kind |
|---|---|---|
| C=C/C(C)=C(\[CH-][NH+]=C)ON | 13.0 ± 0.7 | ring opening |
| CC1=CCCNC=C1ON | -24.6 ± 0.7 | [1,5] shift of a group |
| C=C/C(C)=C(\C=N\C)ON | -13.9 ± 0.7 |  |
| C=C=C(C)/C(=C/CN)ON | 2.1 ± 0.7 |  |

---

Reactions of C=C(F)C(C)(OC=N)C(=C)S

| product | reaction energy (kcal/mol) | kind |
|---|---|---|
| C=C(F)[C@]1(C)O[C@@H](N)SC1=C | -14.6 ± 0.8 |  |
| C=C(F)/C(C)=C(/S)CNC=O | -24.2 ± 0.8 | [3,3] sigmatropic shift |
| C=C(F)/C(C)=C(\S)CNC=O | -20.9 ± 0.8 | [3,3] sigmatropic shift |
| C[C@]1(F)CC(=S)[C@]1(C)OC=N | -6.8 ± 0.8 |  |
| C/C(F)=C(/C)OC=N.C=C=S | 20.0 ± 0.8 |  |
| C=C1SC[C@H](F)[C@]1(C)OC=N | -19.6 ± 0.8 |  |